Calculated reactions (gas phase, no zero-point energy; relative to separate molecules; closed-shell steps only; machine-learned potential)

From C/N=C/CCF.C1=NC2=C1ON2

| product | barrier (kcal/mol) | kind |
|---|---|---|
| C=N[C@@H](CCF)[C@]12N=C[C@H]1ON2 | 4.5 ± 0.9 | addition |

From COC/[O+]=C(\C)CCBr

| product | barrier (kcal/mol) | kind |
|---|---|---|
| C=[O+]COC(C)CCBr | 30.7 ± 0.6 | [1,5] hydrogen shift |
| C/[O+]=C(\C)CCBr.C=O | 60.7 ± 0.7 | loss of formaldehyde |
| C.C/C(CCBr)=[O+]\C=O | 79.5 ± 0.6 | loss of methane |

From C=C(C)CC(=C=C=N)/C=C/C

| product | barrier (kcal/mol) | kind |
|---|---|---|
| CC=C=C1CC(C)CC1=C=N | 80.8 ± 2.1 |  |